Loss of ethanol, calculated barrier (gas phase, no zero-point energy; closed-shell steps only; machine-learned potential, ±0.6 kcal/mol)

(barrier; kcal/mol)
CCOC(N)(C=O)OC>>CCO.COC(=N)C=O  51
C/C=C(\C)C(=N)OCC>>C/C=C(\C)C#N.CCO  65
CC(C)(S)CCO>>CC(C)=S.CCO  80
C/C=C(\OCC)C(C)Cl>>CC=C=C(C)Cl.CCO  81
C=C(OCC)SNN>>C#CSNN.CCO  81
C=C(C)C(N)(O)CCO>>C=C(C)C(=N)O.CCO  94